Calculated barriers (gas phase, electronic energies; relative to separate molecules; closed-shell steps only; machine-learned potential)

# CC[C@@](O)(F)[C@@](C)(O)OC=O
1. CCC(O)(F)C(C)=O.O=CO; Ea = 93 ± 3 kJ/mol
2. CC[C@]1(F)O[C@H](O)O[C@]1(C)O; Ea = 191 ± 4 kJ/mol
3. C=C(O)C(O)(F)CC.O=CO; Ea = 193 ± 3 kJ/mol
4. C/C=C(\O)C(C)(O)OC=O.F; Ea = 241 ± 3 kJ/mol

# C/C=N/C(C)/C(C)=N\CO
1. C/C=N/C(C)C(C)=N.C=O; Ea = 183 ± 3 kJ/mol

# CC(O)=C=C(F)CON
1. CC(=O)C#CCON.F; Ea = 146 ± 3 kJ/mol
2. C=C(F)/C=C(/C)O.N=O; Ea = 164 ± 3 kJ/mol
3. CC(=O)/C=C(\F)CON; Ea = 169 ± 3 kJ/mol
4. CC(=O)/C=C(/F)CON; Ea = 174 ± 3 kJ/mol
5. C=C(O)C#CCON.F; Ea = 239 ± 3 kJ/mol
6. CC(O)=C=C=CON.F; Ea = 274 ± 3 kJ/mol

# C1=C2[N-][NH+]12
1. N#CC=N; Ea = 8 ± 2 kJ/mol

# CC12CCSC1=CNO2
1. C[C@@]12CCS[C@]1(C=N)O2; Ea = 123 ± 9 kJ/mol
2. CC1=C(/C=[NH+]\[O-])SCC1; Ea = 129 ± 3 kJ/mol
3. CC12CC[S+]=C1C[N-]O2; Ea = 262 ± 3 kJ/mol
4. C.c1noc2c1SCC2; Ea = 277 ± 3 kJ/mol
5. C=CC1(C)ONCC1=S; Ea = 318 ± 3 kJ/mol

# CC/N=C(/N)C(C)(C)F
1. CCNC(=N)C(C)(C)F; Ea = 181 ± 3 kJ/mol
2. CC(C)F.CCN=C=N; Ea = 399 ± 3 kJ/mol

# C#CC(CC)CCP
1. C=C=CCC.C=CP; Ea = 247 ± 2 kJ/mol
2. C=C.C=C=CCCP; Ea = 249 ± 2 kJ/mol
3. C#CC(C)CC.C=P; Ea = 381 ± 9 kJ/mol

# CC1=C(S)SC1.N#C[C@@]12N[C@@H]1S2
1. C[C@@]1(/N=C/[C@@]23N[C@@H]2S3)CSC1=S; Ea = 87 ± 4 kJ/mol
2. C[C@]1(/N=C/[C@@]23N[C@@H]2S3)CSC1=S; Ea = 89 ± 4 kJ/mol
3. C=C1CS[C@@]1(S)C(=N)[C@@]12N[C@@H]1S2; Ea = 133 ± 4 kJ/mol
4. CC1=CS[C@@]1(S)/N=C/[C@@]12N[C@@H]1S2; Ea = 168 ± 4 kJ/mol